Computed reactions, easiest found (electronic energies, gas phase; reactants and products apart; closed-shell steps only)

From C=C1O[C@H](C)[C@@H]2O[C@H]12

| product | barrier (eV) | reaction energy (eV) |
|---|---|---|
| C=C1CC(=O)C(C)O1 | 2.32 ± 0.09 | -1.04 ± 0.01 |
| C=C1OC(C)CC1=O | 2.79 ± 0.09 | -1.14 ± 0.01 |
| CC1=COC=C(C)O1 | 3.37 ± 0.01 | -0.28 ± 0.01 |


From NBCN=O.NC1=C(F)SC1

| product | barrier (eV) | reaction energy (eV) |
|---|---|---|
| N=C1CSC1(F)ONCBN | 0.80 ± 0.09 | -1.31 ± 0.03 |
| NB(CN=O)SC/C(N)=C/F | 2.61 ± 0.04 | -2.11 ± 0.03 |


From C[C@H]1CCNC[C@@]1(O)F

| product | barrier (eV) | reaction energy (eV) |
|---|---|---|
| CC1CCNCC1=O.F | 1.93 ± 0.03 | 0.45 ± 0.03 |
| C=NCC(O)(F)C(C)C | 4.86 ± 0.03 | 0.66 ± 0.03 |


From C#CN(O)C=C.S[C@H]1C[C@H]1Br

| product | barrier (eV) | reaction energy (eV) |
|---|---|---|
| C=CN(O)C(=C)[C@@]1(Br)C[C@@H]1S | 2.96 ± 0.09 | -2.06 ± 0.03 |


From [SiH3]CC1(Cl)OCCCS1

| product | barrier (eV) | reaction energy (eV) |
|---|---|---|
| Cl.[SiH3]/C=C1\OCCCS1 | 1.18 ± 0.03 | 0.76 ± 0.03 |
| C=C(Cl)SCCCO[SiH3] | 1.73 ± 0.03 | -0.21 ± 0.03 |
| [SiH3]C1(CCl)OCCCS1 | 2.43 ± 0.03 | 0.44 ± 0.03 |
| [SiH3]CC(=S)OCCCCl | 2.85 ± 0.03 | 0.11 ± 0.03 |
| OCCCS/C(Cl)=C/[SiH3] | 3.20 ± 0.03 | 0.67 ± 0.03 |
| C=CCSC(O)(Cl)C[SiH3] | 3.41 ± 0.03 | 0.51 ± 0.03 |
| C=CCOC(S)(Cl)C[SiH3] | 3.61 ± 0.09 | 0.97 ± 0.03 |


From N/C=C1/CC[SiH2][SiH2]1

| product | barrier (eV) | reaction energy (eV) |
|---|---|---|
| [NH2+]=CC1CC[SiH2][SiH-]1 | 2.42 ± 0.02 | 1.21 ± 0.02 |
| N=CC1CC[SiH2][SiH2]1 | 2.69 ± 0.02 | 0.03 ± 0.02 |
| N=CC(=[SiH2])CC[SiH3] | 3.11 ± 0.02 | 1.63 ± 0.02 |
| C=[SiH][SiH2]C(=C)CN | 3.53 ± 0.09 | 1.56 ± 0.02 |


From N[C@H]1[C@@H]([C@@H](Cl)C#CO)N1N

| product | barrier (eV) | reaction energy (eV) |
|---|---|---|
| Cl.N[C@H]1[C@@H](C=C=C=O)N1N | 1.84 ± 0.03 | -0.12 ± 0.03 |
| N[C@H]1[C@H]2[C@@H](Cl)/C(=C/[O-])[NH2+]N21 | 3.02 ± 0.03 | -1.07 ± 0.03 |


From C/C=C(C)/C(=C/F)C(C)C

| product | barrier (eV) | reaction energy (eV) |
|---|---|---|
| CC1=C(C(C)C)[C@H](F)[C@H]1C | 1.41 ± 0.03 | -0.02 ± 0.03 |
| C=CC.CCC(C)=C=CF | 2.97 ± 0.03 | 1.69 ± 0.03 |
| C=C/C(C)=C(\CF)C(C)C | 3.05 ± 0.03 | 0.06 ± 0.03 |
| C/C=C1\CC1(CF)C(C)C | 3.15 ± 0.09 | 0.73 ± 0.03 |


From CC#CN(CC)CC(=N)O

| product | barrier (eV) | reaction energy (eV) |
|---|---|---|
| C/C=C1/OC(=N)CN1CC | 1.52 ± 0.03 | -1.05 ± 0.03 |
| CC#CN(CC)CC(N)=O | 1.61 ± 0.03 | -0.52 ± 0.03 |
| CCN1[C]C(C)N=C(O)C1 | 2.43 ± 0.03 | -0.09 ± 0.03 |
| C=C.CC=C=NCC(=N)O | 2.45 ± 0.03 | 0.46 ± 0.03 |
| CC#CN(CC)CC#N.O | 2.84 ± 0.03 | 0.50 ± 0.03 |


From C[C@H](CF)[C@@H](F)S

| product | barrier (eV) | reaction energy (eV) |
|---|---|---|
| CC(C=S)CF.F | 2.05 ± 0.02 | 0.56 ± 0.02 |
| C/C(=C/F)CF.S | 3.28 ± 0.02 | 0.94 ± 0.02 |
| CCCF.FC=S | 3.64 ± 0.02 | 0.91 ± 0.02 |
| CC(CF)C(F)=S.[H][H] | 3.68 ± 0.02 | 1.23 ± 0.02 |
| C/C=C(/F)S.CF | 4.12 ± 0.09 | 1.19 ± 0.02 |
| C/C=C/S.FCF | 4.53 ± 0.02 | 0.88 ± 0.02 |


From C[C@H]1COC[C@@H]1CCl

| product | barrier (eV) | reaction energy (eV) |
|---|---|---|
| C=C1COCC1C.Cl | 2.70 ± 0.02 | 0.77 ± 0.02 |
| C[C@H]1COC[C@H](Cl)C1 | 3.13 ± 0.02 | -0.23 ± 0.02 |
| C=C(C)C(CO)CCl | 3.72 ± 0.02 | 0.33 ± 0.02 |
| C=C(CCl)C(C)CO | 3.72 ± 0.02 | 0.35 ± 0.02 |
| C[C@@H](C=O)[C@H](C)CCl | 3.74 ± 0.09 | -0.17 ± 0.02 |
| C[C@@H]1[C@@H](C)CO[C@H]1Cl | 3.80 ± 0.03 | -0.28 ± 0.02 |
| CC(C)C(C=O)CCl | 3.83 ± 0.09 | -0.08 ± 0.02 |


From CSC(=O)[C@H]1S[C@H]1N

| product | barrier (eV) | reaction energy (eV) |
|---|---|---|
| CSC(=O)C(S)C=N | 1.10 ± 0.02 | 0.14 ± 0.02 |
| CSC(=O)S/C=C\N | 1.46 ± 0.02 | -0.16 ± 0.02 |
| CSC(=O)/C(S)=C\N | 1.59 ± 0.02 | -0.39 ± 0.02 |
| CSC(=O)C(=S)CN | 1.79 ± 0.03 | 0.18 ± 0.03 |
| CSC(=O)/C=C(\N)S | 2.44 ± 0.09 | -0.41 ± 0.02 |
| CS.O=C1N[C@@H]2S[C@H]12 | 2.67 ± 0.02 | 1.45 ± 0.02 |
| CS/C(O)=C1\SC1N | 3.04 ± 0.02 | 1.17 ± 0.02 |